Calculated reactions, lowest barriers found (gas phase, no zero-point energy; relative to separate molecules; from a machine-learned potential, ±0.8 kcal/mol)

reaction, barrier, reaction energy (kcal/mol)
CC(C)C#CBr.O=C1[C@@H](F)[C@@H]1Cl>>CC(C)=C=C(Br)O[C@H]1[C@@H](F)[C@@H]1Cl,29.8,-30.1
CC(C)C#CBr.O=C1[C@@H](F)[C@@H]1Cl>>CC(C)/C(=C\Br)OC1=C(Cl)C1F,34.7,-28.8
CC(C)C#CBr.O=C1[C@@H](F)[C@@H]1Cl>>CC(C)/C(=C\Br)OC1=C(F)C1Cl,40.1,-20.2